Partners for CC(=O)OCBr: lowest calculated barriers found (gas phase, no zero-point energy; reactants and products apart; closed-shell steps only; from a machine-learned potential, ±3 kJ/mol)

- formic acid → CC(O)(OC=O)OCBr (barrier 176 kJ/mol, reaction energy 20 kJ/mol)
- boron trifluoride → CC(=O)F.FB(F)OCBr (barrier 103 kJ/mol, reaction energy 44 kJ/mol)
- hydrogen sulfide → CC(O)(S)OCBr (barrier 172 kJ/mol, reaction energy 22 kJ/mol)
- hydrogen fluoride → CC(O)(F)OCBr (barrier 147 kJ/mol, reaction energy 1 kJ/mol)
- 1,3-butadiene → CC1(OCBr)CC=CCO1 (barrier 157 kJ/mol, reaction energy -44 kJ/mol)
- hydrogen cyanide → C=C(OC=N)OCBr (barrier 209 kJ/mol, reaction energy 89 kJ/mol)
- vinyl alcohol → CC(O)(CC=O)OCBr (barrier 109 kJ/mol, reaction energy -38 kJ/mol)
- 2-methoxybutadiene → COC1=CCC(C)(OCBr)OC1 (barrier 177 kJ/mol, reaction energy -42 kJ/mol)
- hydrazine → CC(O)(NN)OCBr (barrier 168 kJ/mol, reaction energy -27 kJ/mol)